Easiest reactions found, calculated (gas phase, electronic energies; reactants and products apart; closed-shell steps only; machine-learned potential)

reactant: CC[C@@H](N)C#CO[C@@H](C)CC
product: C/C=C/C.CCC(N)C=C=O
barrier: 33 ± 1 kcal/mol
reaction energy: -13 ± 1 kcal/mol

reactant: CC[C@@H](N)C#CO[C@@H](C)CC
product: C=CCC.CCC(N)C=C=O
barrier: 36 ± 1 kcal/mol
reaction energy: -10 ± 1 kcal/mol

reactant: CC[C@@H](N)C#CO[C@@H](C)CC
product: CC.CCC(C)OC#CC=N
barrier: 104 ± 1 kcal/mol
reaction energy: 16 ± 1 kcal/mol

reactant: CC[C@@H](N)C#CO[C@@H](C)CC
product: C.C/C=C/OC#CC(N)CC
barrier: 123 ± 1 kcal/mol
reaction energy: 25 ± 1 kcal/mol

---

reactant: CC(=O)NCN.CS
product: CSC(C)(O)NCN
barrier: 32 ± 1 kcal/mol
reaction energy: 7 ± 1 kcal/mol

---

reactant: CCC(CN)([SiH2]OC)SN
product: CC/C(=C/N)SN.CO[SiH3]
barrier: 68 ± 1 kcal/mol
reaction energy: 25 ± 1 kcal/mol

reactant: CCC(CN)([SiH2]OC)SN
product: C/C=C(/CN)[SiH2]OC.NS
barrier: 74 ± 1 kcal/mol
reaction energy: 24 ± 1 kcal/mol

reactant: CCC(CN)([SiH2]OC)SN
product: C=O.CCC([SiH3])(CN)SN
barrier: 79 ± 1 kcal/mol
reaction energy: 50 ± 1 kcal/mol

reactant: CCC(CN)([SiH2]OC)SN
product: CO[SiH2]CCC(CN)SN
barrier: 100 ± 1 kcal/mol
reaction energy: 1 ± 1 kcal/mol

---

reactant: C=C/C=C/OC.CC(=O)NC(F)F
product: C=C=C[C@@H](OC)O[C@H](C)NC(F)F
barrier: 64 ± 1 kcal/mol
reaction energy: 23 ± 1 kcal/mol

---

reactant: C=C(C)NC(C)=O.CN=[N+]=[N-]
product: CC(=O)NC1(C)CN=NN1C
barrier: 19 ± 1 kcal/mol
reaction energy: -27 ± 1 kcal/mol

reactant: C=C(C)NC(C)=O.CN=[N+]=[N-]
product: CC(=O)NC1(C)CN(C)N=N1
barrier: 22 ± 1 kcal/mol
reaction energy: -28 ± 1 kcal/mol

---

reactant: O=C=C(C(=O)Cl)C1C=N1
product: O=C1OC(Cl)=C1C1C=N1
barrier: 26 ± 1 kcal/mol
reaction energy: 25 ± 1 kcal/mol

reactant: O=C=C(C(=O)Cl)C1C=N1
product: O=C(Cl)C1=CC=NC1=O
barrier: 27 ± 1 kcal/mol
reaction energy: -34 ± 1 kcal/mol

reactant: O=C=C(C(=O)Cl)C1C=N1
product: N#C/C=C(\C=O)C(=O)Cl
barrier: 35 ± 2 kcal/mol
reaction energy: -31 ± 1 kcal/mol

reactant: O=C=C(C(=O)Cl)C1C=N1
product: [C-]#[N+]CC(=C=O)C(=O)Cl
barrier: 42 ± 1 kcal/mol
reaction energy: -16 ± 1 kcal/mol

reactant: O=C=C(C(=O)Cl)C1C=N1
product: O=C=C=C(Cl)OC1C=N1
barrier: 45 ± 1 kcal/mol
reaction energy: 36 ± 1 kcal/mol

reactant: O=C=C(C(=O)Cl)C1C=N1
product: O=C(Cl)C#COC1C=N1
barrier: 63 ± 1 kcal/mol
reaction energy: 46 ± 1 kcal/mol

reactant: O=C=C(C(=O)Cl)C1C=N1
product: O=C1C2=C(Cl)O[C@@H]3[C@H]2N13
barrier: 66 ± 1 kcal/mol
reaction energy: 51 ± 1 kcal/mol

---

reactant: CCCSC(F)N=C=N
product: CCCS.N#C/N=C\F
barrier: 40 ± 1 kcal/mol
reaction energy: 15 ± 1 kcal/mol

reactant: CCCSC(F)N=C=N
product: CCCS/C=N/C#N.F
barrier: 48 ± 1 kcal/mol
reaction energy: 1 ± 1 kcal/mol

reactant: CCCSC(F)N=C=N
product: CCC=S.N=C/N=C\F
barrier: 48 ± 1 kcal/mol
reaction energy: 24 ± 1 kcal/mol

reactant: CCCSC(F)N=C=N
product: CCC=S.N=C/N=C/F
barrier: 51 ± 1 kcal/mol
reaction energy: 23 ± 1 kcal/mol

reactant: CCCSC(F)N=C=N
product: CC[C@@H]1S[C@@H](F)N=C1N
barrier: 74 ± 1 kcal/mol
reaction energy: -25 ± 1 kcal/mol

reactant: CCCSC(F)N=C=N
product: CCCSC(F)NC#N
barrier: 78 ± 1 kcal/mol
reaction energy: -4 ± 1 kcal/mol

reactant: CCCSC(F)N=C=N
product: CC[C@@H]1S[C@@H](F)NC1=N
barrier: 81 ± 1 kcal/mol
reaction energy: -22 ± 1 kcal/mol

---

reactant: C=C=C1CCCN1
product: C=CC1=NCCC1
barrier: 50 ± 1 kcal/mol
reaction energy: -24 ± 1 kcal/mol

reactant: C=C=C1CCCN1
product: C=C[C-]1CCC=[NH+]1
barrier: 71 ± 1 kcal/mol
reaction energy: 11 ± 1 kcal/mol

reactant: C=C=C1CCCN1
product: C=CCC(=N)C=C
barrier: 73 ± 2 kcal/mol
reaction energy: -7 ± 1 kcal/mol

reactant: C=C=C1CCCN1
product: C=C=C1C[CH-]C[NH2+]1
barrier: 82 ± 1 kcal/mol
reaction energy: 77 ± 1 kcal/mol

reactant: C=C=C1CCCN1
product: C=C=C(CC)N=C
barrier: 109 ± 1 kcal/mol
reaction energy: 13 ± 1 kcal/mol

---

reactant: CC(C)(O)C(=O)C#CN
product: CC(C)=O.NC=C=C=O
barrier: 40 ± 1 kcal/mol
reaction energy: 4 ± 1 kcal/mol

reactant: CC(C)(O)C(=O)C#CN
product: CC(C)(O)C(O)=C=C=N
barrier: 46 ± 1 kcal/mol
reaction energy: 10 ± 1 kcal/mol

reactant: CC(C)(O)C(=O)C#CN
product: CC1(C)OC1(O)C#CN
barrier: 50 ± 1 kcal/mol
reaction energy: 23 ± 1 kcal/mol

reactant: CC(C)(O)C(=O)C#CN
product: C=C(C)O.NC=C=C=O
barrier: 52 ± 1 kcal/mol
reaction energy: 15 ± 1 kcal/mol

reactant: CC(C)(O)C(=O)C#CN
product: CC1(C)O/C(=C/N)C1=O
barrier: 66 ± 1 kcal/mol
reaction energy: -9 ± 1 kcal/mol

reactant: CC(C)(O)C(=O)C#CN
product: C=C(C)C(=O)C#CN.O
barrier: 72 ± 1 kcal/mol
reaction energy: 19 ± 1 kcal/mol

reactant: CC(C)(O)C(=O)C#CN
product: CC1(C)OC(N)=CC1=O
barrier: 75 ± 1 kcal/mol
reaction energy: -44 ± 1 kcal/mol

reactant: CC(C)(O)C(=O)C#CN
product: C.CC(=O)C(=O)C#CN
barrier: 97 ± 1 kcal/mol
reaction energy: 14 ± 1 kcal/mol

---

reactant: CO/C(C)=C1\OCCS1
product: C=C=C1OCCS1.CO
barrier: 78 ± 1 kcal/mol
reaction energy: 33 ± 1 kcal/mol

---

reactant: COC1(OC)CN(C)C(C)O1
product: COC(=O)CN(C)C(C)OC
barrier: 76 ± 1 kcal/mol
reaction energy: -7 ± 1 kcal/mol

reactant: COC1(OC)CN(C)C(C)O1
product: COC(CN(C)C(C)=O)OC
barrier: 82 ± 1 kcal/mol
reaction energy: -10 ± 1 kcal/mol

---

reactant: C=NC/C(C)=C(/Cl)SNC
product: C=N.C=NCC(C)C(=S)Cl
barrier: 41 ± 1 kcal/mol
reaction energy: 10 ± 1 kcal/mol

reactant: C=NC/C(C)=C(/Cl)SNC
product: C=N/C=C(\C)C(=S)Cl.CN
barrier: 45 ± 1 kcal/mol
reaction energy: 5 ± 1 kcal/mol

reactant: C=NC/C(C)=C(/Cl)SNC
product: C#N.C=C(C)C(Cl)SNC
barrier: 48 ± 1 kcal/mol
reaction energy: 5 ± 1 kcal/mol

reactant: C=NC/C(C)=C(/Cl)SNC
product: C=C1CNCC1(Cl)SNC
barrier: 57 ± 1 kcal/mol
reaction energy: -9 ± 1 kcal/mol

reactant: C=NC/C(C)=C(/Cl)SNC
product: C=NCC(=C)C(=S)Cl.CN
barrier: 61 ± 1 kcal/mol
reaction energy: 12 ± 1 kcal/mol

reactant: C=NC/C(C)=C(/Cl)SNC
product: CNS[C@@]1(Cl)CN=C[C@@H]1C
barrier: 71 ± 1 kcal/mol
reaction energy: -19 ± 1 kcal/mol